Loss of hydrogen sulfide: 6 computed examples (electronic energies, gas phase; products apart; closed-shell steps only; from a machine-learned potential)

reaction energy, barrier in kcal/mol
- C/C(=C/O)N(C)S → C/N=C(\C)C=O.S: -3.1 ± 0.5, 32.2 ± 0.5
- CNC1(S)CCCC1=O → C/N=C1\CCCC1=O.S: 21.7 ± 0.6, 40.9 ± 0.6
- CCC(C)(C)[C@@H](C)[C@H](C)S → C/C=C(\C)C(C)(C)CC.S: 15.7 ± 0.7, 66.8 ± 0.7
- CC(O)(ON)C(=N)S → CC(O)(C#N)ON.S: 10.9 ± 0.6, 59.9 ± 0.6
- C/C=C1\OCC1(C)S → C=CC1=C(C)CO1.S: 25.9 ± 0.6, 68.9 ± 2.1
- CC(O)/C=C(/O)S → CC(O)C=C=O.S: 12.5 ± 0.5, 50.8 ± 0.5